Lowest calculated barriers found (electronic energies, gas phase; machine-learned potential, ±0.016 eV)

reactant: C=C(C)C12CC=C(C1)O2
product: C=C(C)[C@@]12C[C@@H]([C]O1)C2
barrier: 0.53 eV
reaction energy: -1.25 eV